Easiest reactions found, calculated (electronic energies, gas phase; products apart; closed-shell steps only)

reactant: C=N/C=C(\S)C(Cl)OC
product: C/N=C\C(=S)C(Cl)OC
barrier: 33 ± 1 kcal/mol
reaction energy: 5 ± 1 kcal/mol

reactant: C=N/C=C(\S)C(Cl)OC
product: CO[C@H](Cl)[C@@]1(S)C=NC1
barrier: 49 ± 1 kcal/mol
reaction energy: 7 ± 1 kcal/mol

reactant: C=N/C=C(\S)C(Cl)OC
product: COC(Cl)C1=CNCS1
barrier: 50 ± 1 kcal/mol
reaction energy: -11 ± 1 kcal/mol

reactant: C=N/C=C(\S)C(Cl)OC
product: C=NC/C(S)=C/Cl.C=O
barrier: 58 ± 1 kcal/mol
reaction energy: 17 ± 1 kcal/mol

* * *

reactant: C#CC(C)B(C)SC
product: C#CC=C.CBSC
barrier: 49 ± 1 kcal/mol
reaction energy: 31 ± 1 kcal/mol

reactant: C#CC(C)B(C)SC
product: CSB(C)C1=CC1C
barrier: 68 ± 2 kcal/mol
reaction energy: 12 ± 1 kcal/mol

reactant: C#CC(C)B(C)SC
product: C.C#CC1(C)SB1C
barrier: 79 ± 2 kcal/mol
reaction energy: 22 ± 1 kcal/mol

reactant: C#CC(C)B(C)SC
product: C=C1CSB(C)C1C
barrier: 80 ± 2 kcal/mol
reaction energy: -33 ± 1 kcal/mol

* * *

reactant: CCP(CNC)C(C)O
product: CC=P(O)(CC)CNC
barrier: 71 ± 1 kcal/mol
reaction energy: 4 ± 1 kcal/mol

reactant: CCP(CNC)C(C)O
product: C=CP(CC)CNC.O
barrier: 73 ± 1 kcal/mol
reaction energy: 15 ± 1 kcal/mol

reactant: CCP(CNC)C(C)O
product: C.CCP(C=O)CNC
barrier: 94 ± 1 kcal/mol
reaction energy: 14 ± 1 kcal/mol

* * *

reactant: B/C(=C/O)CCC
product: BCCC/C=C\O
barrier: 54 ± 1 kcal/mol
reaction energy: 9 ± 1 kcal/mol

reactant: B/C(=C/O)CCC
product: CCC[C@H]1B[C@@H]1O
barrier: 55 ± 1 kcal/mol
reaction energy: 31 ± 1 kcal/mol

reactant: B/C(=C/O)CCC
product: BC(=C)C=O.CC
barrier: 63 ± 1 kcal/mol
reaction energy: 22 ± 1 kcal/mol

reactant: B/C(=C/O)CCC
product: BC(C=O)CCC
barrier: 69 ± 1 kcal/mol
reaction energy: 3 ± 1 kcal/mol

reactant: B/C(=C/O)CCC
product: B[C@H]1CCC[C@H]1O
barrier: 89 ± 1 kcal/mol
reaction energy: 1 ± 1 kcal/mol

* * *

reactant: C=C(C)C1NS1
product: C=C(C)/C=[NH+]/[S-]
barrier: 23 ± 1 kcal/mol
reaction energy: -7 ± 1 kcal/mol

reactant: C=C(C)C1NS1
product: C=C(C)/C=[NH+]\[S-]
barrier: 33 ± 1 kcal/mol
reaction energy: -5 ± 1 kcal/mol

reactant: C=C(C)C1NS1
product: C=C(C)C(=N)S
barrier: 47 ± 2 kcal/mol
reaction energy: -22 ± 1 kcal/mol

* * *

reactant: CCN1OC=NC1(C)CO
product: CCN(CO)/C(C)=N/C=O
barrier: 45 ± 1 kcal/mol
reaction energy: -38 ± 1 kcal/mol

reactant: CCN1OC=NC1(C)CO
product: CCN(CO)/C(C)=N\C=O
barrier: 47 ± 1 kcal/mol
reaction energy: -37 ± 1 kcal/mol

reactant: CCN1OC=NC1(C)CO
product: CCN(O)C1(C)COC=N1
barrier: 55 ± 1 kcal/mol
reaction energy: 0 ± 1 kcal/mol

reactant: CCN1OC=NC1(C)CO
product: C/C=N/C(C)(CO)NC=O
barrier: 60 ± 1 kcal/mol
reaction energy: -41 ± 1 kcal/mol

reactant: CCN1OC=NC1(C)CO
product: C=O.CCN1OCN=C1C
barrier: 63 ± 1 kcal/mol
reaction energy: 22 ± 1 kcal/mol

reactant: CCN1OC=NC1(C)CO
product: C=C(CO)N(CC)OC=N
barrier: 76 ± 1 kcal/mol
reaction energy: 19 ± 1 kcal/mol

* * *

reactant: CC1NCCSC1=C=C=O
product: C[C@H]1N2CCS[C@]12C=C=O
barrier: 57 ± 1 kcal/mol
reaction energy: 0 ± 1 kcal/mol

reactant: CC1NCCSC1=C=C=O
product: C/C=C(/C=C=O)SCC=N
barrier: 62 ± 1 kcal/mol
reaction energy: 0 ± 1 kcal/mol

reactant: CC1NCCSC1=C=C=O
product: CC(C=C=C=O)NCC=S
barrier: 78 ± 1 kcal/mol
reaction energy: 26 ± 1 kcal/mol

reactant: CC1NCCSC1=C=C=O
product: C/C=N/CCSC#CC=O
barrier: 78 ± 1 kcal/mol
reaction energy: 18 ± 1 kcal/mol

reactant: CC1NCCSC1=C=C=O
product: C[C@H]1NC[C@@H]2S[C@]12C#CO
barrier: 101 ± 1 kcal/mol
reaction energy: 18 ± 1 kcal/mol

reactant: CC1NCCSC1=C=C=O
product: C.O=C=C=C1C=NCCS1
barrier: 105 ± 1 kcal/mol
reaction energy: 13 ± 1 kcal/mol

* * *

reactant: COCCBOC#CCN
product: C=C.COBOC#CCN
barrier: 23 ± 1 kcal/mol
reaction energy: -13 ± 1 kcal/mol

reactant: COCCBOC#CCN
product: COCCBOC1=[C-]C[NH2+]1
barrier: 52 ± 1 kcal/mol
reaction energy: 44 ± 1 kcal/mol

reactant: COCCBOC#CCN
product: C=CBOC#CCN.CO
barrier: 56 ± 1 kcal/mol
reaction energy: 15 ± 1 kcal/mol

reactant: COCCBOC#CCN
product: C#COBCCOC.C=N
barrier: 80 ± 1 kcal/mol
reaction energy: 24 ± 1 kcal/mol